Substituent effects on [R]C=C=O with 1-methoxybutadiene ([4+2] cycloaddition), computed (gas phase, no zero-point energy; relative to separate molecules; lowest routes found; machine-learned potential)

R = oxiranyl: C=C/C=C\OC.O=C=CC1CO1 → CO[C@H]1C=CCC(=O)[C@@H]1[C@H]1CO1

| R | barrier (kJ/mol) | reaction energy (kJ/mol) |
|---|---|---|
| methylsulfinyl | 61 ± 4 | -174 ± 4 |
| acetoxy | 102 ± 2 | -220 ± 2 |
| oxiranyl | 103 ± 9 | -184 ± 2 |
| dimethylphosphino | 107 ± 4 | -147 ± 4 |
| H | 110 ± 2 | -173 ± 2 |